Easiest reactions found, calculated (gas phase, no zero-point energy; relative to the pair in contact; products in contact; from a machine-learned potential, ±1.8 kJ/mol)

**C=NCCF.[Cl-]**

| product | barrier (kJ/mol) | reaction energy (kJ/mol) | kind |
|---|---|---|---|
| C=NCCCl.[F-] | 138 | 90 | substitution at carbon |